Calculated relative energies of isomers, kcal/mol (gas phase, no zero-point energy; best shapes found)

| isomer | energy |
|---|---|
| CC[N+](C)(C)CC(F)F | 0.0 |
| CC[N+](C)(C)C(F)CF | 8.8 ± 0.6 |
| CC[F+]C(F)CN(C)C | 62.9 ± 0.6 |
| CCN(C)CC(F)[F+]C | 69.5 ± 0.6 |

| isomer | energy |
|---|---|
| C=NC1(C)OCC(C)=C1N | 0.0 |
| C=NC(=C)C(=N)C(C)CO | 15.5 ± 0.7 |
| C=NC(=C)/C(N)=C(/C)CO | 17.7 ± 0.7 |
| C=C1[N-]CC(C)(CO)C1=[NH2+] | 34.4 ± 2.1 |

| isomer | energy |
|---|---|
| FC1=N[C@@H]2S[C@@H](Cl)O[C@H]12 | 0.0 |
| F/C=N/C=C/OC(=S)Cl | 0.3 ± 0.6 |
| O=CC(F)/N=C\C(=S)Cl | 1.7 ± 0.6 |
| O=C(Cl)SN1C=CC1F | 5.6 ± 0.6 |
| F[C@H]1N=C[C@@H]1OC(=S)Cl | 9.7 ± 0.6 |
| FC1=N[C@H]2[C@@H]1O[C@]2(S)Cl | 19.8 ± 0.6 |

| isomer | energy |
|---|---|
| C=C/C(Cl)=C(\N)C=O | 0.0 |
| C/C=C(/Cl)C(=N)C=O | 5.7 ± 0.6 |
| C/C=C(/Cl)C(N)=C=O | 13.3 ± 0.6 |
| NC1(C=O)CC=C1Cl | 13.8 ± 0.6 |
| C=CC1(Cl)N/C1=C\O | 40.6 ± 0.6 |

| isomer | energy |
|---|---|
| CC[NH+](C)C[SiH2]C | 0.0 |
| C[N+](C)(C)CC[SiH3] | 12.1 ± 0.5 |
| CC[N+](C)(C)C[SiH3] | 14.6 ± 0.5 |

| isomer | energy |
|---|---|
| CCOCC(C)=N | 0.0 |
| CCO/C=C(\C)N | 4.9 ± 0.5 |
| CCO[C@H]1N[C@H]1C | 15.9 ± 0.5 |